Isomers, calculated energies in kcal/mol (gas phase, electronic energies; best shapes found; ±0.8 kcal/mol)

CCC1CCSC(CBr)=C1F < C=C[C@H](CC)[C@@H](F)C(=S)CBr < C=CSC(CBr)/C(F)=C/CC < CCC1CC[SH+]/C(=C\Br)[C-]1F
0, 22, 23, 80

---

C#CC[C@H]1C=CC=C[C@@H]1CC < C#CC[C@H]1C=CC=C[C@H]1CC < C#CC\C=C/C=C\C=C\CC
0, 1, 18